Easiest reactions found, calculated (gas phase, no zero-point energy; products apart; closed-shell steps only)

{"reactant": "CC(=O)Cc1cnn[nH]1", "reactions_kcal_mol": [{"product": "CC(=O)Cc1cn[nH]n1", "reaction_energy": -2.5, "barrier": 51.0, "error": 0.6, "type": "[1,5] hydrogen shift"}, {"product": "C=C(O)Cc1cnn[nH]1", "reaction_energy": 11.4, "barrier": 70.4, "error": 0.6, "type": "[1,3] hydrogen shift"}, {"product": "C/C(O)=C/c1cnn[nH]1", "reaction_energy": 7.1, "barrier": 70.7, "error": 0.6, "type": "[1,3] hydrogen shift"}, {"product": "C=C(O)Cc1cn[nH]n1", "reaction_energy": 7.7, "barrier": 82.7, "error": 0.6}, {"product": "CC(=O)/C=C1/C=NNN1", "reaction_energy": 18.9, "barrier": 107.8, "error": 0.7, "type": "[1,5] hydrogen shift"}]}

{"reactant": "c1ccc(-c2cnn[nH]2)cc1", "reactions_kcal_mol": [{"product": "c1ccc(-c2cn[nH]n2)cc1", "reaction_energy": -4.6, "barrier": 48.8, "error": 0.8, "type": "[1,5] hydrogen shift"}, {"product": "C1=NN=NC1c1ccccc1", "reaction_energy": 27.3, "barrier": 56.9, "error": 0.8, "type": "[1,5] hydrogen shift"}]}

{"reactant": "OCn1ccnn1", "reactions_kcal_mol": [{"product": "C=O.c1cn[nH]n1", "reaction_energy": 15.9, "barrier": 30.4, "error": 0.5, "type": "loss of formaldehyde"}, {"product": "OCC1C=NN=N1", "reaction_energy": 23.4, "barrier": 57.6, "error": 0.5, "type": "[1,5] shift of a group"}, {"product": "C=O.c1c[nH]nn1", "reaction_energy": 19.9, "barrier": 57.6, "error": 0.5, "type": "loss of formaldehyde"}, {"product": "C1=NN=NC1.C=O", "reaction_energy": 43.3, "barrier": 66.0, "error": 0.5, "type": "loss of formaldehyde"}]}

{"reactant": "CSc1cnn[nH]1", "reactions_kcal_mol": [{"product": "CSc1cn[nH]n1", "reaction_energy": -4.9, "barrier": 48.8, "error": 0.5, "type": "[1,5] hydrogen shift"}, {"product": "CSC1C=NN=N1", "reaction_energy": 23.4, "barrier": 56.4, "error": 0.5, "type": "[1,5] hydrogen shift"}, {"product": "C[SH+]c1cn[n-]n1", "reaction_energy": 44.5, "barrier": 56.6, "error": 0.5, "type": "[1,3] hydrogen shift"}, {"product": "C1=C[N-]N[NH+]=1.C=S", "reaction_energy": 74.3, "barrier": 90.3, "error": 0.5}]}

{"reactant": "CC(C)n1ccnn1", "reactions_kcal_mol": [{"product": "CC(C)n1nccn1", "reaction_energy": -5.0, "barrier": 59.9, "error": 0.6, "type": "[1,5] shift of a group"}, {"product": "C=CC.c1c[nH]nn1", "reaction_energy": 25.6, "barrier": 72.4, "error": 0.6, "type": "loss of propene"}, {"product": "C#CNC(C)C.N#N", "reaction_energy": 4.6, "barrier": 90.1, "error": 0.6, "type": "loss of nitrogen"}]}

{"reactant": "N#Cn1ccnn1", "reactions_kcal_mol": [{"product": "N#C/N=C/C=[N+]=[N-]", "reaction_energy": 6.9, "barrier": 16.7, "error": 0.5, "type": "ring opening"}, {"product": "N#Cn1nccn1", "reaction_energy": -2.7, "barrier": 55.6, "error": 0.5, "type": "[1,5] shift of a group"}, {"product": "N#CC1C=NN=N1", "reaction_energy": 12.9, "barrier": 59.1, "error": 0.5, "type": "[1,5] shift of a group"}]}

{"reactant": "COn1ccnn1", "reactions_kcal_mol": [{"product": "C1=NN=NC1.C=O", "reaction_energy": -1.6, "barrier": 57.6, "error": 0.6, "type": "loss of formaldehyde"}, {"product": "COn1nccn1", "reaction_energy": -4.9, "barrier": 59.8, "error": 2.1, "type": "[1,5] shift of a group"}]}

{"reactant": "Nc1ccc(-n2ccnn2)cc1", "reactions_kcal_mol": [{"product": "Nc1ccc(-n2nccn2)cc1", "reaction_energy": -5.3, "barrier": 60.2, "error": 0.8, "type": "[1,5] shift of a group"}, {"product": "N#N.NC1=CC2C=CN=C2C=C1", "reaction_energy": -7.9, "barrier": 63.1, "error": 2.2, "type": "loss of nitrogen"}, {"product": "N=C1C=CC(n2ccnn2)=CC1", "reaction_energy": 28.0, "barrier": 81.6, "error": 0.8, "type": "hydrogen shift"}, {"product": "C#CNc1ccc(N)cc1.N#N", "reaction_energy": 2.9, "barrier": 92.8, "error": 0.8, "type": "loss of nitrogen"}]}

{"reactant": "Oc1cnn[nH]1", "reactions_kcal_mol": [{"product": "Oc1cn[nH]n1", "reaction_energy": -7.8, "barrier": 45.8, "error": 0.5, "type": "[1,5] hydrogen shift"}, {"product": "OC1C=NN=N1", "reaction_energy": 26.7, "barrier": 57.5, "error": 0.5, "type": "[1,5] hydrogen shift"}, {"product": "[O-]C1=CN=N[NH2+]1", "reaction_energy": 29.3, "barrier": 71.5, "error": 0.4, "type": "[1,3] hydrogen shift"}, {"product": "O=C1CN=NN1", "reaction_energy": -0.1, "barrier": 72.5, "error": 0.4, "type": "[1,3] hydrogen shift"}, {"product": "[OH2+]c1cn[n-]n1", "reaction_energy": 65.9, "barrier": 74.0, "error": 0.4, "type": "[1,3] hydrogen shift"}]}

{"reactant": "OB(O)n1ccnn1", "reactions_kcal_mol": [{"product": "O=[B-](O)n1ccn[nH+]1", "reaction_energy": 24.7, "barrier": 26.9, "error": 0.6, "type": "[1,4] hydrogen shift"}, {"product": "OB(O)n1nccn1", "reaction_energy": -3.3, "barrier": 31.4, "error": 0.6, "type": "[1,5] shift of a group"}]}

{"reactant": "FC(F)(F)Oc1cnn[nH]1", "reactions_kcal_mol": [{"product": "FC(F)(F)Oc1cn[nH]n1", "reaction_energy": -6.9, "barrier": 48.0, "error": 0.7, "type": "[1,5] hydrogen shift"}, {"product": "FC(F)(F)[OH+]c1cn[n-]n1", "reaction_energy": 75.2, "barrier": 80.3, "error": 0.7, "type": "[1,3] hydrogen shift"}, {"product": "Fc1cnn[nH]1.O=C(F)F", "reaction_energy": 11.3, "barrier": 83.6, "error": 0.8}]}

{"reactant": "CS(=O)(=O)n1ccnn1", "reactions_kcal_mol": [{"product": "CS(=O)(=O)n1nccn1", "reaction_energy": -0.9, "barrier": 41.0, "error": 0.6, "type": "[1,5] shift of a group"}, {"product": "C=S(=O)(O)n1ccnn1", "reaction_energy": 44.4, "barrier": 68.5, "error": 0.7, "type": "[1,3] hydrogen shift"}]}